Computed reactions, easiest found (gas phase, no zero-point energy; products apart; closed-shell steps only)

Start: C[C@@H]1CO[C@@H](CN)O1

| product | barrier (eV) | reaction energy (eV) |
|---|---|---|
| CC(O)CO/C=C/N | 2.95 ± 0.03 | 0.56 ± 0.02 |
| CC(CO)O/C=C/N | 3.02 ± 0.02 | 0.63 ± 0.02 |
| C[C@@H]1CNC[C@H](O)O1 | 3.14 ± 0.02 | -0.26 ± 0.02 |
| C=C(C)OC(O)CN | 3.57 ± 0.02 | 0.04 ± 0.02 |
| C/C=C/OC(O)CN | 3.60 ± 0.02 | 0.31 ± 0.02 |
| C[C@@H]1CO[C@@H](N)CO1 | 3.66 ± 0.02 | -0.14 ± 0.02 |

* * *

Start: CO[C@@H](C)N(C)[C@@H](C)O

| product | barrier (eV) | reaction energy (eV) |
|---|---|---|
| CC=O.CNC(C)OC | 1.71 ± 0.03 | 0.51 ± 0.03 |
| C=CO.CNC(C)OC | 3.06 ± 0.03 | 0.92 ± 0.03 |
| C/C=N\C.COC(C)O | 3.73 ± 0.03 | 0.62 ± 0.03 |
| C.CC(=O)N(C)C(C)O | 3.88 ± 0.09 | -0.90 ± 0.03 |
| C/C=N/C(C)OC.CO | 4.24 ± 0.03 | 0.76 ± 0.03 |

* * *

Start: CC1B/C(=C\O)CCO1

| product | barrier (eV) | reaction energy (eV) |
|---|---|---|
| B/C(=C\O)CCOC=C | 1.50 ± 0.03 | 1.04 ± 0.03 |
| C[C@@H]1B[C@@H](C=O)CCO1 | 2.01 ± 0.03 | 0.06 ± 0.03 |
| C=CB/C(=C\O)CCO | 2.82 ± 0.03 | 0.49 ± 0.03 |
| C=C/C(BC(C)O)=C/O | 3.24 ± 0.03 | 0.30 ± 0.03 |